Ring closure (ring of 4), calculated (electronic energies, gas phase; closed-shell steps only; from a machine-learned potential)

(barrier, reaction energy; kcal/mol)
C=C(C)/C(=C/Cl)C(C)F | CC1=C([C@H](C)F)[C@H](Cl)C1 | 34.4 ± 0.6 | -0.5 ± 0.6
C/C=C/C=C\CO | C[C@H]1C=C[C@H]1CO | 46.4 ± 0.3 | 12.0 ± 0.3
C=C=C(/N=C/C)OC(=C)C | C=C(C)OC1=NC(C)C1=C | 27.1 ± 0.7 | -15.2 ± 0.7
C=C(Br)C(=C)CCSC | CSCCC1=C(Br)CC1 | 41.7 ± 0.6 | 5.0 ± 0.6
C=C(Cl)/C(C)=C/N=C(/C)O | CC1=C(Cl)CC1/N=C(/C)O | 36.6 ± 0.7 | 9.9 ± 0.7
C=C(C)C(=C)SN[SiH3] | CC1=C(SN[SiH3])CC1 | 41.4 ± 0.6 | 6.7 ± 0.6
C=NN=C=NCN | NC/N=C1/CN=N1 | 45.2 ± 0.5 | 8.8 ± 0.5
CC(N)C#CC(=O)F | CC1[C-]=C(C(=O)F)[NH2+]1 | 55.8 ± 0.6 | 47.3 ± 0.6
CO/C=N/C(=N)N | COC1N=C(N)N1 | 40.2 ± 0.5 | 20.1 ± 0.5
C=CC=C=C(C)C(=C)F | C=C/C=C1/CC(F)=C1C | 37.2 ± 0.6 | -6.1 ± 0.6
C=C/C(=C\S)OC | COC1=CCC1S | 52.0 ± 0.6 | 6.8 ± 0.5
C=CC=C=C(C)C(=C)F | C=C(F)/C(C)=C1\C=CC1 | 38.4 ± 0.6 | -4.3 ± 0.6